Computed reactions, easiest found (electronic energies, gas phase; products apart; closed-shell steps only)

# CC(N)(S)C#N

| product | barrier (kcal/mol) | reaction energy (kcal/mol) |
|---|---|---|
| CC([NH3+])([S-])C#N | 31.9 ± 0.4 | 22.2 ± 0.4 |
| CC(=N)C#N.S | 45.0 ± 0.4 | 13.6 ± 0.4 |
| CC1(N)N=C1S | 50.3 ± 0.4 | 27.9 ± 0.4 |
| CC1(N)SC1=N | 65.6 ± 0.4 | 10.9 ± 0.4 |

# CC(C)(CC=N)OCN

| product | barrier (kcal/mol) | reaction energy (kcal/mol) |
|---|---|---|
| C=O.CC(C)(N)CC=N | 74.3 ± 0.6 | 12.9 ± 0.6 |
| CC(C)(C)OCNC=N | 80.0 ± 0.7 | -8.7 ± 0.6 |
| CC(C)CC=N.NC=O | 87.5 ± 2.1 | -10.5 ± 0.6 |
| CC(C)(C=N)COCN | 99.0 ± 0.7 | -0.8 ± 0.6 |
| CC(C)(CC#N)OCN.[H][H] | 100.1 ± 0.6 | 12.1 ± 0.6 |

# N#CC(N)CC=O

| product | barrier (kcal/mol) | reaction energy (kcal/mol) |
|---|---|---|
| C=CO.N#CC=N | 47.4 ± 0.5 | 32.0 ± 0.5 |
| N#CC(N)/C=C\O | 50.3 ± 0.5 | 4.8 ± 0.5 |
| N#CC(N)/C=C/O | 70.3 ± 0.5 | 8.4 ± 0.5 |
| NC1=C=NC(O)C1 | 89.8 ± 0.5 | 58.6 ± 0.5 |

# C[C@@H]1N=C/C(=C/Br)[C@H]1C

| product | barrier (kcal/mol) | reaction energy (kcal/mol) |
|---|---|---|
| CC1=[NH+][CH-]/C(=C/Br)C1C | 70.3 ± 0.6 | 31.4 ± 0.6 |
| C=C/N=C\C(=C/C)CBr | 76.6 ± 0.6 | 23.0 ± 0.6 |
| CC1=NC=C(CBr)C1C | 80.3 ± 0.6 | -4.6 ± 0.6 |

# CC(N)(C#N)S(C)(=O)=O

| product | barrier (kcal/mol) | reaction energy (kcal/mol) |
|---|---|---|
| CC(=N)C#N.CS(=O)O | 34.5 ± 0.6 | 22.4 ± 0.6 |
| C=S(=O)(O)C(C)(N)C#N | 64.7 ± 0.6 | 46.0 ± 0.6 |
| CC(N)=S(C)(=O)OC#N | 85.8 ± 0.6 | 59.2 ± 0.6 |

# C/N=N\CC1CC1

| product | barrier (kcal/mol) | reaction energy (kcal/mol) |
|---|---|---|
| CCC1CC1.N#N | 47.9 ± 2.1 | -63.7 ± 0.5 |
| C=N/N=C\C1CC1.[H][H] | 67.2 ± 0.5 | 18.5 ± 0.5 |
| C1CC1.C=NN=C | 75.6 ± 0.5 | 12.1 ± 0.5 |

# C[C@@](N)(C#N)[C@@H]1CO1

| product | barrier (kcal/mol) | reaction energy (kcal/mol) |
|---|---|---|
| CC(N)(C#N)CC=O | 62.8 ± 2.1 | -20.3 ± 0.6 |
| CC(=O)C(C)(N)C#N | 63.1 ± 2.1 | -25.9 ± 0.6 |

# C=C(/C=C\CC)N(C)CC

| product | barrier (kcal/mol) | reaction energy (kcal/mol) |
|---|---|---|
| C=C.CC/C=C\C(C)=N/C | 57.1 ± 0.7 | 16.3 ± 0.7 |